Calculated relative energies of isomers, kcal/mol (gas phase, electronic energies; best shapes found; machine-learned potential, ±0.5 kcal/mol)

O=C(O)/C=N/CS  0
O=C(O)CN1CS1  16
O=C([O-])/C=[NH+]/CS  19
O=C(O)/C=[NH+]/C[S-]  24
OC(O)=CN1CS1  36
OC(O)=C=NCS  45